Computed reactions, easiest found (gas phase, electronic energies; products apart; closed-shell steps only; machine-learned potential)

reaction, reaction energy, barrier (kcal/mol)
C=C(N)[C@@]1(C)N[C@H]1S>>C=C(N)C(C)(N)C=S,-10.9 ± 0.6,37.5 ± 0.6
O=C(NS)C1=CC2CON12>>O=C(NS)C1=N[C@@H]2CO[C@H]12,-32.4 ± 0.7,27.4 ± 2.1
O=C(NS)C1=CC2CON12>>O=CC1CC(C(=O)NS)=N1,-56.8 ± 0.8,28.0 ± 2.1
O=C(NS)C1=CC2CON12>>C=O.O=C(NS)C1=NC=C1,8.4 ± 0.7,32.8 ± 0.8
O=C(NS)C1=CC2CON12>>O/C(=N/S)C1=CC2CON12,11.0 ± 0.7,46.9 ± 0.7
C=C(/C=C\C#CC)CC#N>>CC1=C=CC=C(CC#N)C1,12.9 ± 0.7,39.8 ± 0.7
C=C1[C@@H]([C@H]2CO2)[C@@H]1C>>C=C1[C@@H](C)[C@@H]1CC=O,-22.1 ± 0.3,55.6 ± 2.0
CC(=O)CCC#[N+][B-](F)(F)F>>CC(=O)CC/C(F)=N/B(F)F,18.9 ± 0.8,40.6 ± 0.8
CC(=O)CCC#[N+][B-](F)(F)F>>F.O=C1CC/C(=N/B(F)F)C1,33.0 ± 0.8,68.6 ± 0.8
CC(=O)CCC#[N+][B-](F)(F)F>>C/C(O)=C/CC#[N+][B-](F)(F)F,12.3 ± 0.8,70.1 ± 0.8
CC(=O)CCC#[N+][B-](F)(F)F>>C=C(O)CCC#[N+][B-](F)(F)F,11.3 ± 0.8,71.1 ± 0.8
CC(=O)CCC#[N+][B-](F)(F)F>>CC1(O)CC=C=[N+]1[B-](F)(F)F,65.5 ± 2.1,75.1 ± 0.8
CC(=O)CCC#[N+][B-](F)(F)F>>CC(=O)CC=C=[NH+][B-](F)(F)F,22.5 ± 0.8,97.1 ± 0.8
CN(CN)SC#N>>C/N=C/N.N=C=S,-5.2 ± 0.5,42.1 ± 0.5
CN(CN)SC#N>>C=NCN.N=C=S,6.9 ± 0.5,46.4 ± 0.5
CN(CN)SC#N>>C/N=C\N.N=C=S,-3.6 ± 0.5,50.2 ± 0.6
CN(CN)SC#N>>C#N.C=[N+]([S-])CN,24.8 ± 0.5,53.3 ± 0.5
CN(CN)SC#N>>C=N.CNSC#N,22.4 ± 0.5,61.4 ± 0.6
CN(CN)SC#N>>CN1CNC(=N)S1,-6.6 ± 0.5,65.8 ± 0.5
C=CCOC(=O)Cc1ccc(F)cc1>>CC1CO/C(=C\c2ccc(F)cc2)O1,7.1 ± 1.0,61.0 ± 1.0
C=CCOC(=O)Cc1ccc(F)cc1>>C=CCO[C@@H]1C=C2C=CC(F)=C[C@@H]2O1,51.0 ± 1.0,90.8 ± 1.0
C=C/C=C\c1ccc(N)cc1>>NC1=CC2CC=CC=C2C=C1,7.6 ± 0.8,40.2 ± 0.8
C=C/C=C\c1ccc(N)cc1>>NC1=C[C@@H]2C[C@H]3C=CC2=C[C@@H]13,74.4 ± 0.8,87.5 ± 0.8